Calculated reactions (electronic energies, gas phase; relative to separate molecules)

product, barrier (kJ/mol)

CC#CC(Br)CC(C)=O
Br.CC#C/C=C/C(C)=O	202 ± 3
Br.CC#C/C=C\C(C)=O	213 ± 3
Br.C=C=C=CCC(C)=O	221 ± 3
C=C(O)CC(Br)C#CC	289 ± 3
CC1=C=C(Br)CC(C)O1	312 ± 3
CC1=CC(Br)C=C(C)O1	335 ± 3

C=P.CC(Br)c1ccc(C(F)(F)F)cc1
CPC1C=C(C(F)(F)F)C=C/C1=C(/C)Br	114 ± 4
C=C(Br)c1ccc(C(F)(F)F)cc1.CP	187 ± 9

BO.C#CC(C)Br
CC(Br)/C=C/BO	63 ± 2
CC(Br)C#CBO.[H][H]	160 ± 2
BOC(=C)C(C)Br	223 ± 2
B/C(=C/O)C(C)Br	274 ± 2
BOC[C-]1[Br+]C1C	300 ± 2

C[C@@H]1N2C[C@]12O
C=NC(C)[C]O	136 ± 2

C=C1SSC2OC2=C1C
C=C1S[S+]=CC([O-])=C1C	45 ± 3
C=C1C(C)=C([O-])C2S[S+]12	49 ± 3
C=C1SSC(C=O)=C1C	187 ± 3
CC1=C(OC=S)CC1=S	222 ± 3

COC(C=S)CO
C=O.CO/C=C/S	153 ± 2
C=O.OC/C=C/S	193 ± 2
CO[C@@H]1S[C@H]1CO	206 ± 2
CO/C(=C/S)CO	221 ± 2
COC1COSC1	312 ± 2
CO.O/C=C/C=S	313 ± 2

Cl.FC(F)CCBr
F.FC(Cl)CCBr	208 ± 2
Br.FC(F)CCCl	261 ± 2

CCBr.O
Br.CCO	223 ± 1

CC(=O)CCC(Br)C(C)=O
CC1=CC[C@@H](Br)[C@](C)(O)O1	164 ± 3
Br.CC(=O)/C=C/CC(C)=O	248 ± 3
C=C(O)CCC(Br)C(C)=O	299 ± 3
C=C(O)C(Br)CCC(C)=O	303 ± 3
CC(=O)CCC(C)C(=O)Br	311 ± 3
C.CC(=O)C(Br)CC=C=O	385 ± 3
C=C=O.CC(=O)CCCBr	405 ± 3

CCOCC[SiH2]C
C=C.CCO[SiH2]C	166 ± 2
C=C.C[SiH2]CCO	302 ± 2
C=[SiH]C.CCOC	381 ± 9
C=[SiH2].CCOCC	406 ± 2

C#CC(Br)CCOC
Br.C#C/C=C/COC	230 ± 2
C=C=CBr.C=COC	241 ± 2
C#CC(Br)C=C.CO	301 ± 2
CO[C@@H]1C[C-]2[Br+][C@@H]2C1	302 ± 9
C#CC(CBr)COC	321 ± 3
C#CC(Br)CC.C=O	379 ± 9

CC(=O)CC(Br)S(C)=O
CC(=O)/C=C/Br.CSO	132 ± 3
[CH2-][S+]1OC(C)(O)CC1Br	187 ± 3
C=C(O)CC(Br)S(C)=O	206 ± 3
C[S+]1OC(C)(O)C[C-]1Br	209 ± 3
[CH2-][S+](O)C(Br)CC(C)=O	218 ± 3
CC(=O)C[C-](Br)[S+](C)O	224 ± 3
Br.CC(=O)/C=C/S(C)=O	258 ± 3